Easiest reactions found, calculated (gas phase, no zero-point energy; products apart; closed-shell steps only; machine-learned potential, ±0.8 kcal/mol)

reaction, reaction energy, barrier (kcal/mol)
CNO[C@](C)(F)[C@@](C)(Br)CN >> C=C(F)C(C)(Br)CN.C[NH2+][O-]  46.0  53.5
CNO[C@](C)(F)[C@@](C)(Br)CN >> C=N.C[C@@](O)(F)[C@@](C)(Br)CN  -20.7  56.4
CNO[C@](C)(F)[C@@](C)(Br)CN >> Br.C=C(CN)C(C)(F)ONC  22.4  59.7
C[BH2-]O/C(COC(F)(F)F)=[S+]\C >> CBOC(C)(OC(F)(F)F)SC  -42.2  62.3
C[BH2-]O/C(COC(F)(F)F)=[S+]\C >> C[BH2-]O/C(CF)=[S+]\C.O=C(F)F  5.6  79.7
C[BH2-]O/C(COC(F)(F)F)=[S+]\C >> CBOCC(=O)SC.FC(F)F  -34.7  81.7